Calculated reaction path (gas phase, electronic energies; ±0.6 kcal/mol)

C=C=C=C1SC1C → C=C=C=C(S)C=C

Start (Å)
C -0.296 1.166 3.299
C 0.070 0.799 2.085
C 0.404 0.460 0.912
C 0.773 0.121 -0.294
S 2.091 -0.546 -1.211
C 0.373 -0.039 -1.684
C -0.603 -1.112 -2.075
H 0.382 1.070 4.135
H -1.285 1.564 3.484
H 0.359 0.865 -2.282
H -1.620 -0.724 -2.023
H -0.424 -1.452 -3.093
H -0.523 -1.963 -1.403

Saddle point (Å), 55.4 kcal/mol above the start
C 0.210 0.985 3.319
C 0.324 0.649 2.045
C 0.437 0.315 0.832
C 0.568 -0.014 -0.443
S 1.906 -0.777 -1.280
C -0.380 0.252 -1.528
C -0.934 -0.893 -2.107
H 1.011 0.786 4.015
H -0.685 1.466 3.689
H -0.355 1.212 -2.030
H -1.459 -0.822 -3.048
H 0.303 -1.267 -2.188
H -1.248 -1.681 -1.428

Product (Å), -3.4 kcal/mol from the start
C -0.062 0.081 3.135
C 0.229 0.041 1.844
C 0.500 -0.001 0.613
C 0.765 -0.011 -0.691
S 2.437 -0.249 -1.205
C -0.258 0.212 -1.718
C -1.569 0.074 -1.505
H 0.694 -0.117 3.881
H -1.063 0.315 3.468
H 0.106 0.497 -2.697
H -2.280 0.261 -2.295
H 2.148 -0.667 -2.442
H -1.949 -0.225 -0.536

Bond lengths, start to saddle to product (Å; atoms in order): S5–C6 1.85, 2.52, 2.78; C7–H12 1.09, 1.30, 3.90; S5–H12 3.27, 1.91, 1.34


CC1COCC=C1C(=O)F → C[C@H]1COC[C@H](F)C1=C=O ([1,3] shift of a group)

Start (Å)
C -0.610 -1.969 -0.434
C -0.196 -0.785 0.439
C 1.326 -0.731 0.502
O 1.803 0.474 1.065
C 1.538 1.558 0.207
C 0.114 1.590 -0.247
C -0.697 0.535 -0.093
C -2.140 0.668 -0.356
O -2.999 -0.091 -0.051
F -2.459 1.818 -0.992
H -1.686 -2.111 -0.429
H -0.283 -1.814 -1.463
H -0.140 -2.881 -0.066
H -0.594 -0.929 1.446
H 1.733 -0.850 -0.511
H 1.709 -1.540 1.122
H 1.762 2.464 0.767
H 2.208 1.533 -0.664
H -0.260 2.513 -0.669

Saddle point (Å), 61.7 kcal/mol above the start
C -0.497 -2.169 -0.488
C -0.194 -0.927 0.341
C 1.306 -0.698 0.458
O 1.586 0.550 1.069
C 1.300 1.611 0.194
C -0.048 1.516 -0.433
C -0.772 0.334 -0.264
C -2.114 0.611 -0.177
O -3.248 0.460 -0.080
F -1.574 2.472 0.232
H -1.571 -2.332 -0.567
H -0.096 -2.066 -1.497
H -0.057 -3.055 -0.028
H -0.588 -1.064 1.351
H 1.768 -0.738 -0.537
H 1.761 -1.463 1.083
H 1.350 2.538 0.765
H 2.050 1.669 -0.609
H -0.232 2.201 -1.244

Product (Å), 20.0 kcal/mol from the start
C -0.651 -2.158 -0.105
C -0.210 -0.817 0.457
C 1.300 -0.647 0.356
O 1.716 0.615 0.842
C 1.225 1.672 0.050
C -0.291 1.723 0.019
C -0.843 0.361 -0.253
C -1.860 0.225 -1.075
O -2.749 0.105 -1.814
F -0.740 2.178 1.261
H -1.730 -2.283 -0.021
H -0.381 -2.245 -1.158
H -0.179 -2.974 0.439
H -0.473 -0.759 1.516
H 1.616 -0.769 -0.689
H 1.808 -1.392 0.966
H 1.608 2.592 0.484
H 1.588 1.577 -0.982
H -0.624 2.447 -0.724

Changing bonds at start, saddle and product (Å; atoms numbered as listed): C8–F10 1.35, 1.98, 3.24; C6–F10 2.69, 1.92, 1.40